[1,6] hydrogen shift: 6 computed examples (gas phase, electronic energies; closed-shell steps only; ±0.7 kcal/mol)

(reaction energy, barrier; kcal/mol)
- B/C(O/C(C)=N\C)=C(/O)Cl → B/C(O/C(C)=[NH+]\C)=C(/[O-])Cl: -9, 31
- C=CC(=C=NCOC)CBr → C/C=C(\[C]/N=C\OC)CBr: +22, 57
- CN=C=NN(C)C(N)(O)S → CNC#[N+]N(C)C(N)(O)[S-]: +25, 27
- C/C=C/N(C)C(=S)CN → C=C[CH-]/[N+](C)=C(\S)CN: +45, 56
- C=C=C=C1BN(C)CN1N → CC#CC1=[BH-]N(C)C[N+]1=N: -2, 46
- CC(=O)C/[O+]=C(\O)CB(O)O → CC(=[OH+])COC(=O)CB(O)O: -2, 5